Isomers, calculated energies in kcal/mol (gas phase, electronic energies; best shapes found; ±0.8 kcal/mol)

| isomer | energy |
|---|---|
| CSc1nc2c(s1)OCSS2 | 0.0 |
| Cn1c2c(sc1=S)OCSS2 | 0.9 |
| CN1C(=S)SC2(OCS2)C1=S | 12.4 |
| Cn1c(S)c(OC=S)sc1=S | 13.8 |